Calculated reactions, lowest barriers found (gas phase, no zero-point energy; relative to separate molecules; products apart, ions in contact; closed-shell steps only; machine-learned potential)

Start: BC1(F)OCCN1OC
  BOC.FC1=NCCO1   barrier 32.6 ± 2.1 kcal/mol; ΔE -62.3 ± 0.6 kcal/mol

Start: CC[C@H]1[C@H](O)C1(C)C
  C=C(C)C(O)CCC   barrier 70.0 ± 0.4 kcal/mol; ΔE -7.5 ± 0.3 kcal/mol

Start: C=C1CC(N)=N1.SC=C=C=CS
  C=C1CC(N)=[NH+]1.[S-]C=C=C=CS   barrier -1.7 ± 0.8 kcal/mol; ΔE -3.1 ± 0.9 kcal/mol
  CC1(SC=C=C=CS)CC(N)=N1   barrier 14.3 ± 0.9 kcal/mol; ΔE -27.9 ± 0.8 kcal/mol
  C=C1C=C(N)N1C(/C=C\S)=C/S   barrier 36.0 ± 0.8 kcal/mol; ΔE -32.5 ± 0.8 kcal/mol